Lowest calculated barriers found (electronic energies, gas phase; products apart; closed-shell steps only; from a machine-learned potential)

Start: C=C(C)c1ccc(S)s1
1. C=C(C)C1=C[C@@H]2S[C@@H]2S1; barrier 203 ± 3 kJ/mol, reaction energy 60 ± 3 kJ/mol
2. CC1=C2SC(S)=CC2C1; barrier 243 ± 3 kJ/mol, reaction energy 149 ± 3 kJ/mol  (ring closure (ring of 4))
3. CC1=C=CC(C(=S)S)C1; barrier 434 ± 9 kJ/mol, reaction energy 321 ± 9 kJ/mol  (sigmatropic shift)

---

Start: C=C(N)CP(C)CNO
1. C=C(C)N.C=PCNO; barrier 188 ± 3 kJ/mol, reaction energy 131 ± 3 kJ/mol
2. C/P=C\NO.C=C(C)N; barrier 191 ± 3 kJ/mol, reaction energy 99 ± 3 kJ/mol
3. CP1CN(O)C(C)(N)C1; barrier 233 ± 3 kJ/mol, reaction energy -70 ± 3 kJ/mol
4. C=C(N)CP(C)C=N.O; barrier 250 ± 3 kJ/mol, reaction energy -107 ± 3 kJ/mol  (loss of water)
5. CC(=N)CP(C)CNO; barrier 279 ± 3 kJ/mol, reaction energy -14 ± 3 kJ/mol  ([1,3] hydrogen shift)
6. C=C(N)CP(C)NCO; barrier 285 ± 3 kJ/mol, reaction energy -185 ± 3 kJ/mol